Calculated relative energies of isomers, kJ/mol (electronic energies, gas phase; best shapes found; from a machine-learned potential, ±2 kJ/mol)

isomer,energy
CCCNC=S,0
C[C@@H]1CN[C@@H]1S,88
C[C@@H]1C[NH2+][C@@H]1[S-],153

isomer,energy
CCC(C)(C)C(N)=S,0
CC(C)CCC(N)=S,2
CCC(C)(C)C(=N)S,44
CC1(C)CCC1(N)S,83
CC1(C)CCC1([NH3+])[S-],174

isomer,energy
C=CSCCC=O,0
C=CC(O)CC=S,39
C=CSC/C=C/O,40

isomer,energy
CCC(P)/C=N/C,0
CC/C=C/N(C)P,4
CCC/C=[N+](\C)[PH-],74

isomer,energy
[O-]CCCC(Cl)C1CC1,0
OCCC[C-](Cl)C1CC1,50
[CH2-][C@@H]1COCCC[C@H]1Cl,87

isomer,energy
CNC(O)CC(=N)CNP,0
CN/C=C/C(N)(O)CNP,8
CNC(O)/C=C(/N)CNP,24